C=CNC(C)=O with 6 partners: lowest calculated barriers found (gas phase, no zero-point energy; relative to separate molecules; closed-shell steps only; ±0.03 eV)

barrier and reaction energy in eV
hydrogen chloride → C=CNC(C)(O)Cl   0.77   0.29
methyl vinyl ether → COC(C)C/C=N\C(C)=O   1.86   -0.63
hydrazine → C=CNC(C)(O)NN   1.88   0.04
pyridine → CC(=O)N[C@H]1C[C@H]2C=C[C@@H]1N=C2   1.38   -0.13
hydrogen cyanide → CC(=O)/N=C\CC=N   1.77   -0.04
nitric acid → CC(=O)NC(C)O[N+](=O)[O-]   0.73   -0.78